Easiest reactions found, calculated (electronic energies, gas phase; reactants and products apart; closed-shell steps only; machine-learned potential)

{"reactant": "[BH3-]/[NH+]=C/CCc1ccccc1", "reactions_kcal_mol": [{"product": "BNCCCc1ccccc1", "barrier": 27, "reaction_energy": -29, "error": 1, "type": "[1,3] hydrogen shift"}, {"product": "BN=CCCc1ccccc1.[H][H]", "barrier": 48, "reaction_energy": 11, "error": 1, "type": "loss of hydrogen"}]}


{"reactant": "C#CC1=NON1.ONC#CCl", "reactions_kcal_mol": [{"product": "ON=C=C(Cl)/C=C/C1=NON1", "barrier": 18, "reaction_energy": -68, "error": 1, "type": "addition"}, {"product": "C=C(C(Cl)=C=NO)C1=NON1", "barrier": 23, "reaction_energy": -65, "error": 1, "type": "addition"}, {"product": "C#CC1(C(Cl)=C=NO)NON1", "barrier": 24, "reaction_energy": -24, "error": 1, "type": "addition"}]}


{"reactant": "C=C=C1CC=CC1(F)Cl", "reactions_kcal_mol": [{"product": "C=C=C1C=CC=C1F.Cl", "barrier": 39, "reaction_energy": 14, "error": 1, "type": "loss of hydrogen chloride"}, {"product": "C=C=C1C=CC=C1Cl.F", "barrier": 56, "reaction_energy": 6, "error": 1, "type": "loss of hydrogen fluoride"}, {"product": "C#CC1=C(Cl)C=CC1.F", "barrier": 63, "reaction_energy": 7, "error": 1, "type": "loss of hydrogen fluoride"}, {"product": "C=CC1=CC=CC1(F)Cl", "barrier": 79, "reaction_energy": -13, "error": 1, "type": "[1,3] hydrogen shift"}]}


{"reactant": "CC(=O)O.O=C1C=C(CF)C(=O)O1", "reactions_kcal_mol": [{"product": "CC(=O)OC1(O)OC(=O)C=C1CF", "barrier": 13, "reaction_energy": -2, "error": 1, "type": "addition"}, {"product": "CC(=O)OC1(O)C=C(CF)C(=O)O1", "barrier": 14, "reaction_energy": -2, "error": 1, "type": "addition"}, {"product": "CC(=O)O[C@H]1C(=O)OC(=O)[C@@H]1CF", "barrier": 33, "reaction_energy": -10, "error": 1, "type": "addition"}, {"product": "C=C(O)OC1(O)OC(=O)C=C1CF", "barrier": 43, "reaction_energy": 25, "error": 1, "type": "addition"}, {"product": "C=C(O)OC1(O)C=C(CF)C(=O)O1", "barrier": 44, "reaction_energy": 25, "error": 1, "type": "addition"}, {"product": "CC(=O)OC(=O)/C(=C\\C(=O)O)CF", "barrier": 47, "reaction_energy": 3, "error": 1}, {"product": "CC(=O)[C@H]1C(=O)OC(=O)[C@]1(O)CF", "barrier": 57, "reaction_energy": -1, "error": 1}]}


{"reactant": "CC/C=N\\C(O)=C=C=O", "reactions_kcal_mol": [{"product": "C/C=C/N=C(/O)C=C=O", "barrier": 24, "reaction_energy": -16, "error": 1, "type": "[1,5] hydrogen shift"}]}


{"reactant": "C=C1[C@@H](C)ON[C@H]1CC", "reactions_kcal_mol": [{"product": "C=C1[C-](C)O[NH2+]C1CC", "barrier": 70, "reaction_energy": 65, "error": 1, "type": "hydrogen shift"}, {"product": "C=C(/C=C/C)C(C)ON", "barrier": 75, "reaction_energy": 11, "error": 1}, {"product": "CC/C=C1\\CC1C.N=O", "barrier": 96, "reaction_energy": 57, "error": 2}]}


{"reactant": "C=C(N)/C(=C/N)OC", "reactions_kcal_mol": [{"product": "COC1=C(N)CC1N", "barrier": 37, "reaction_energy": 11, "error": 1, "type": "ring closure (ring of 4)"}, {"product": "CO[C@H]1C(=N)C[C@H]1N", "barrier": 71, "reaction_energy": 10, "error": 1}]}


{"reactant": "O=C=C=C(CF)C1CN1", "reactions_kcal_mol": [{"product": "C=[NH+]/C=C(\\C#C[O-])CF", "barrier": 35, "reaction_energy": -1, "error": 1, "type": "ring opening"}, {"product": "C1=NC1.O=CC#CCF", "barrier": 63, "reaction_energy": 41, "error": 1}, {"product": "C=N/C=C(\\C#CO)CF", "barrier": 75, "reaction_energy": 6, "error": 1}]}


{"reactant": "C=P.COC(=O)C1=CC(=O)OC1=O", "reactions_kcal_mol": [{"product": "COC1=C2C(=O)OC(=O)C2CPO1", "barrier": 13, "reaction_energy": -34, "error": 1, "type": "[4+2] cycloaddition"}, {"product": "COC1=C2C(=O)OC(=O)C2PCO1", "barrier": 16, "reaction_energy": -17, "error": 1, "type": "[4+2] cycloaddition"}, {"product": "COC(=O)C12C=C(OCP1)OC2=O", "barrier": 44, "reaction_energy": 32, "error": 1, "type": "[4+2] cycloaddition"}]}


{"reactant": "CNCCl", "reactions_kcal_mol": [{"product": "C=NC.Cl", "barrier": 27, "reaction_energy": 18, "error": 1, "type": "loss of hydrogen chloride"}, {"product": "C[NH2+][CH-]Cl", "barrier": 83, "reaction_energy": 59, "error": 1, "type": "[1,2] hydrogen shift"}, {"product": "C=N.CCl", "barrier": 84, "reaction_energy": 21, "error": 1, "type": "loss of chloromethane"}]}


{"reactant": "C=P.N#CC1=CC(=O)OC1=O", "reactions_kcal_mol": [{"product": "O=C1OC(=O)C2CPN=C=C12", "barrier": 18, "reaction_energy": -11, "error": 1, "type": "[4+2] cycloaddition"}, {"product": "O=C1OC(=O)C2PCN=C=C12", "barrier": 18, "reaction_energy": -1, "error": 1, "type": "[4+2] cycloaddition"}, {"product": "N#CC1=CC(=O)CPOC1=O", "barrier": 32, "reaction_energy": -25, "error": 1}, {"product": "N#CC12C=C(OPC1)OC2=O", "barrier": 38, "reaction_energy": 19, "error": 1, "type": "[4+2] cycloaddition"}, {"product": "N#CC12C=C(OCP1)OC2=O", "barrier": 45, "reaction_energy": 35, "error": 1, "type": "[4+2] cycloaddition"}]}


{"reactant": "FC1C2=C1ON=C2.OCC1C=CN1", "reactions_kcal_mol": [{"product": "OCC1C=C[NH+]1C12C=NO[C-]1C2F", "barrier": 17, "reaction_energy": 2, "error": 1, "type": "addition"}, {"product": "OC[C@H]1N=C[C@@H]1[C@H]1NOC2=C1[C@@H]2F", "barrier": 29, "reaction_energy": -14, "error": 1, "type": "addition"}, {"product": "F[C@H]1[C@H]2ON=C[C@@]12OC[C@H]1C=CN1", "barrier": 37, "reaction_energy": -51, "error": 1, "type": "addition"}]}